Computed reactions and their energies (gas phase, no zero-point energy; reactants and products apart; from a machine-learned potential)

CC[C@H]1OC=C(C)[C@@H](O)O1

| product | reaction energy (kcal/mol) |
|---|---|
| C/C(C=O)=C\O.CCC=O | 13.9 ± 0.4 |
| CCC(O)O/C=C(/C)C=O | 4.2 ± 0.4 |
| CC(C=O)C=O.CCC=O | 15.7 ± 0.4 |
| CC1=CO[C@H](C)CO[C@@H]1O | 10.8 ± 0.4 |

---

Br[BH-]1C=[O+]CC1

| product | reaction energy (kcal/mol) |
|---|---|
| BrB1CCOC1 | -15.7 ± 0.4 |
| BrBC1CCO1 | 12.3 ± 0.4 |

---

C1PC2SN2S1.PC=C=C1NN1

| product | reaction energy (kcal/mol) |
|---|---|
| C1PC2SN2S1.PC#CC1NN1 | -12.9 ± 0.8 |

---

BC(=C)O.C/C=C1/C=CO1

| product | reaction energy (kcal/mol) |
|---|---|
| C[C@H]1CC(=[OH+])[BH2-][C@@H]2C=C1O2 | -16.3 ± 0.7 |

---

CC1(O)COC=NSC1

| product | reaction energy (kcal/mol) |
|---|---|
| C[C@]12CO[C@H](NSC1)O2 | -9.3 ± 0.6 |
| CC1(CO)CSN=CO1 | -7.5 ± 0.6 |
| [C-]#[N+]SCC(C)(O)CO | 19.0 ± 0.6 |
| CC1=CSN=COC1.O | 13.7 ± 0.6 |
| C=C1COC=NSC1.O | 15.8 ± 0.6 |
| CC1=COC=NSC1.O | 14.8 ± 0.6 |
| C=NSCC(C)(O)C=O | 5.2 ± 0.6 |
| CS/N=C\OCC(C)=O | 3.7 ± 0.6 |
| C.O=C1COC=NSC1 | 16.8 ± 0.6 |
| CO/C=N\SCC(C)=O | 3.8 ± 0.6 |

---

C[C@H](O)[C@@H]1CCO[C@]1(C)N

| product | reaction energy (kcal/mol) |
|---|---|
| CC(=N)[C@@H](CCO)[C@H](C)O | 7.7 ± 0.7 |
| CC(=N)OCCCC(C)O | 5.4 ± 0.7 |